Calculated reaction path (electronic energies, gas phase; ±0.03 eV)

CO/C=C(\F)C(N)O → CO/C=C(\F)C=O.N (loss of ammonia)

Start (Å)
C 1.881 -2.446 0.203
O 1.113 -1.477 0.897
C 0.560 -0.546 0.086
C -0.082 0.516 0.565
F -0.183 0.715 1.896
C -0.761 1.580 -0.236
N -2.188 1.599 0.014
O -0.514 1.362 -1.612
H 2.215 -3.165 0.943
H 1.277 -2.953 -0.550
H 2.748 -1.986 -0.274
H 0.637 -0.670 -0.984
H -0.327 2.547 0.033
H -2.466 0.888 0.673
H -2.503 2.493 0.355
H -1.386 1.224 -1.989

Saddle point (Å), 1.65 eV above the start
C 2.397 -1.558 -1.120
O 1.759 -1.056 0.045
C 0.747 -0.204 -0.221
C 0.027 0.376 0.734
F 0.266 0.141 2.045
C -1.083 1.332 0.466
N -2.439 0.665 0.867
O -1.391 1.536 -0.831
H 3.197 -2.207 -0.780
H 1.695 -2.129 -1.728
H 2.815 -0.744 -1.713
H 0.502 0.037 -1.248
H -0.973 2.225 1.099
H -2.371 -0.295 1.185
H -3.024 1.213 1.485
H -2.509 0.892 -0.296

Product (Å), 0.17 eV from the start
C 2.254 -1.740 -1.126
O 1.672 -1.058 -0.021
C 0.905 -0.014 -0.371
C 0.340 0.801 0.524
F 0.526 0.625 1.842
C -0.511 1.936 0.154
N -2.758 0.321 1.163
O -0.794 2.219 -0.989
H 2.815 -2.571 -0.717
H 1.479 -2.115 -1.796
H 2.923 -1.077 -1.674
H 0.725 0.179 -1.421
H -0.864 2.526 1.012
H -2.437 -0.603 1.422
H -3.541 0.539 1.764
H -3.119 0.256 0.220

Changing bonds at start, saddle and product (Å; atoms numbered as listed): C6–N7 1.45, 1.56, 2.94; O8–H16 0.96, 1.40, 3.27; N7–H16 2.19, 1.19, 1.01


N[C@H]1O[C@@H](F)CC[C@H]1S → N=C[C@H](S)CC[C@@H](O)F

Start (Å)
N -0.972 0.504 1.594
C 0.286 -0.088 1.241
O 0.215 -1.473 0.854
C 0.076 -1.761 -0.503
F -0.710 -2.885 -0.576
C -0.584 -0.663 -1.306
C 0.141 0.684 -1.142
C 0.984 0.695 0.134
S 1.474 2.353 0.663
H -1.649 0.427 0.849
H -1.359 0.047 2.407
H 0.907 -0.094 2.133
H 1.047 -2.046 -0.920
H -0.615 -0.976 -2.348
H -1.619 -0.604 -0.965
H 0.789 0.888 -1.992
H -0.584 1.496 -1.105
H 1.932 0.187 -0.050
H 0.261 2.698 1.109

Saddle point (Å), 2.10 eV above the start
N -0.782 0.384 1.912
C 0.468 0.360 1.559
O -0.465 -1.613 0.643
C -0.177 -1.843 -0.628
F -0.862 -2.974 -1.150
C -0.571 -0.675 -1.524
C -0.105 0.678 -0.948
C 0.936 0.622 0.172
S 1.798 2.241 0.359
H -1.310 -0.218 1.228
H -0.989 0.251 2.889
H 1.227 0.366 2.333
H 0.887 -2.107 -0.773
H -0.175 -0.817 -2.530
H -1.658 -0.691 -1.594
H 0.331 1.281 -1.742
H -0.954 1.253 -0.573
H 1.747 -0.071 -0.052
H 0.678 2.963 0.498

Product (Å), 0.45 eV from the start
N -0.801 0.661 1.963
C 0.432 0.600 1.666
O -0.594 -1.946 0.578
C -0.188 -1.897 -0.733
F -0.783 -2.935 -1.442
C -0.539 -0.623 -1.475
C -0.196 0.723 -0.808
C 0.915 0.718 0.244
S 1.952 2.224 0.190
H -1.311 -1.322 0.728
H -0.926 0.604 2.970
H 1.224 0.504 2.409
H 0.879 -2.119 -0.745
H -0.049 -0.694 -2.446
H -1.612 -0.665 -1.671
H 0.088 1.418 -1.595
H -1.081 1.135 -0.327
H 1.647 -0.073 0.065
H 0.967 3.074 0.509

Changing bonds at start, saddle and product (Å; atoms numbered as listed): N1–H10 1.01, 1.05, 2.39; C2–O3 1.44, 2.37, 2.95; O3–H10 2.66, 1.73, 0.96